Computed reactions, easiest found (gas phase, electronic energies; reactants and products apart; closed-shell steps only)

product, barrier, reaction energy (kcal/mol)

C1=C2NOC2=CC1.CC(Cl)N=S
C[C@H](Cl)N1S[C@H]2C[C@@H]1C1=C2NO1	-5.2 ± 0.8	-33.1 ± 0.8
C[C@H](Cl)N1S[C@@H]2C[C@H]1C1=C2ON1	-2.1 ± 0.9	-34.1 ± 0.8
C/C(Cl)=N\S[C@H]1CC=C2ON[C@@H]21	12.2 ± 0.8	-49.3 ± 0.8
C/C(Cl)=N\SC12CCC=C1NO2	17.5 ± 0.8	-49.4 ± 0.8
C/C(Cl)=N/SC12CCC=C1ON2	17.7 ± 0.8	-53.9 ± 0.8

C[C@H]1C[C@H]2CN1CN2
CC1C=CCN1CN	69.8 ± 0.6	4.6 ± 0.6
C=CCC1CNCN1	72.1 ± 0.6	9.5 ± 0.6
C[C@H]1C[C@H]2[CH-]N1C[NH2+]2	76.0 ± 0.6	66.1 ± 0.6
CC1CC=NCN1C	99.9 ± 0.6	1.3 ± 0.6
CC(C)N1CC=NC1	99.9 ± 0.6	2.2 ± 0.6
C=NC(C)C/C=N\C	102.4 ± 0.6	17.2 ± 0.6
C=N[C@@H]1CN[C@@H](C)C1	114.1 ± 0.6	3.9 ± 0.6

C=C(CN)OC.FC1=NNO1
CO[C@](C)(CN)[C@@]1(F)N=NO1	21.9 ± 0.8	-32.8 ± 0.8
C=C(CNC1=NNO1)OC.F	28.4 ± 0.8	-16.6 ± 0.8
CO/C(=C\N)CC1(F)NNO1	30.6 ± 0.8	-21.8 ± 0.8
COC(C)(CN)N1N=C(F)O1	39.8 ± 0.9	-25.0 ± 0.8

CC(C)C(C)(N)C=N
CC(C)[C@]1(C)N[C@@H]1N	60.0 ± 2.1	11.4 ± 0.6
C=C(C=N)C(C)C.N	77.9 ± 0.6	12.7 ± 0.6
CC(C)C(C)N.[C-]#[NH+]	83.3 ± 0.6	25.5 ± 0.6
C[C@H]1C[C@H](N)[C@@]1(C)N	95.0 ± 0.6	6.3 ± 0.6
CC(=N)C=N.CCC	100.9 ± 0.6	14.7 ± 0.6

C/C(=C\O)C(C)OCO
C/C=C(/C)CO.O=CO	45.4 ± 0.4	-6.0 ± 0.4
C/C(=C\O)C(C)O.C=O	45.8 ± 0.4	16.6 ± 0.4
C[C@H]1[C@@H](C)OCO[C@@H]1O	58.2 ± 0.4	-17.5 ± 0.4
C[C@H]1OCO[C@@]1(C)CO	58.3 ± 0.4	-10.0 ± 0.4
C[C@@H]1[C@@H](C)OCO[C@H]1O	62.1 ± 0.4	-17.3 ± 0.4
C=C/C(C)=C/O.OCO	65.1 ± 0.4	12.2 ± 0.4
C[C@@H](C=O)[C@H](C)OCO	66.2 ± 0.4	-6.6 ± 0.4

N[C@H](CCl)[C@H](O)CO
[NH3+]C(CCl)[C-](O)CO	74.0 ± 0.6	69.9 ± 0.6
NC(/C=C/O)CCl.O	75.6 ± 0.6	13.9 ± 0.6
C=C(O)C(N)CCl.O	77.6 ± 0.6	10.3 ± 0.6
N/C(=C/CO)CCl.O	79.8 ± 0.6	12.5 ± 0.6
NCCCl.O=CCO	95.4 ± 0.6	17.7 ± 0.6
CO.NC(C=O)CCl	97.6 ± 0.6	20.8 ± 0.6

C=C1[C]NN1F.CC(C)=NC#N
C=C1C(C(=N)N=C(C)C)=NN1F	14.2 ± 0.9	-51.9 ± 0.8

CC(C)OP(C)N
CC(C)O.CP=N	53.7 ± 0.5	45.9 ± 0.5
C=PN.CC(C)O	63.2 ± 0.5	40.8 ± 0.5
C=CC.CP(N)O	65.4 ± 0.5	17.1 ± 0.5